Lowest calculated barriers found (gas phase, no zero-point energy; reactants and products apart; closed-shell steps only; from a machine-learned potential)

CSC#CBr.O=CC1=C(Br)C1

| product | barrier (kcal/mol) | reaction energy (kcal/mol) |
|---|---|---|
| C[S+]=C=C(Br)C1(Br)C/C1=C/[O-] | 15.7 ± 0.8 | -0.9 ± 2.1 |


C=CC(=O)C1C=CSC1=S

| product | barrier (kcal/mol) | reaction energy (kcal/mol) |
|---|---|---|
| O=C=CCSc1cccs1 | 23.3 ± 0.7 | -5.9 ± 0.7 |
| C=CC(=O)C1=C([S-])[S+]=CC1 | 42.6 ± 0.7 | 26.1 ± 0.7 |
| CC1Sc2sccc2C1=O | 51.7 ± 0.7 | -33.2 ± 0.7 |
| C=CC(=O)c1ccsc1S | 51.7 ± 0.7 | -13.8 ± 0.7 |
| C=C=C=O.S=C1C=CCS1 | 58.6 ± 0.7 | 38.9 ± 0.7 |


CNOC(N)(O)C=O

| product | barrier (kcal/mol) | reaction energy (kcal/mol) |
|---|---|---|
| C[NH2+][O-].NC(=O)C=O | 16.6 ± 0.6 | 21.9 ± 0.6 |
| CNOC(=O)C=O.N | 39.4 ± 0.6 | 6.5 ± 0.6 |
| CNOC(=N)C=O.O | 56.5 ± 0.6 | 12.5 ± 0.6 |
| C=N.NC(O)(O)C=O | 62.2 ± 0.6 | -17.2 ± 0.6 |


CB/C=N/OC.FC#CCl

| product | barrier (kcal/mol) | reaction energy (kcal/mol) |
|---|---|---|
| CO/N=C/B(C)/C(Cl)=C/F | 1.8 ± 0.7 | -78.3 ± 0.7 |
| CO[N+]1=CC(F)=C(Cl)[BH-]1C | 10.8 ± 0.7 | -84.9 ± 0.7 |


CC(=O)/[NH+]=C\CCCl

| product | barrier (kcal/mol) | reaction energy (kcal/mol) |
|---|---|---|
| C/C(O)=[NH+]/C=C/CCl | 23.3 ± 0.6 | -4.5 ± 0.6 |
| C=C(O)/[NH+]=C\CCCl | 76.1 ± 0.6 | 10.8 ± 0.6 |


C=C(C)CC(C)PC

| product | barrier (kcal/mol) | reaction energy (kcal/mol) |
|---|---|---|
| C[C@@H]1C[C@@H](C)P(C)C1 | 56.3 ± 2.1 | -21.5 ± 0.6 |
| C.C=C(C)C/C=P/C | 88.2 ± 2.1 | 19.1 ± 0.6 |
| C.C=C(C)C/C=P\C | 88.6 ± 2.1 | 19.1 ± 0.6 |


C=C(CCl)CCNC

| product | barrier (kcal/mol) | reaction energy (kcal/mol) |
|---|---|---|
| C=C(C)CCl.C=NC | 49.5 ± 0.6 | 17.3 ± 0.6 |
| C=CC(=C)CCl.CN | 60.8 ± 0.6 | 15.6 ± 0.6 |
| CN1CCC1(C)CCl | 69.0 ± 0.6 | 1.1 ± 0.6 |
| CN1CCC(CCl)C1 | 97.4 ± 0.6 | -14.7 ± 0.6 |


C[C@@H](CC=O)[C@@H](N)O

| product | barrier (kcal/mol) | reaction energy (kcal/mol) |
|---|---|---|
| CC(C=O)CC=O.N | 40.5 ± 0.6 | 9.5 ± 0.6 |
| CC(C=N)CC=O.O | 57.2 ± 0.6 | 13.5 ± 0.6 |
| CCCC=O.N=CO | 102.6 ± 0.6 | 11.2 ± 0.6 |